Partners for C=CCC(=O)SC: lowest computed barriers found (electronic energies, gas phase; relative to separate molecules; closed-shell steps only; ±3 kJ/mol)

| partner | products | barrier (kJ/mol) | reaction energy (kJ/mol) |
|---|---|---|---|
| trimethylphosphine | CSC(=O)CCCCP(C)C | 372 | -98 |
| hydrogen cyanide | CSC(=O)/C=C/CC=N | 136 | -47 |
| methanethiol | C=CCC(O)(SC)SC | 176 | -5 |
| 1,3-butadiene | CSC(=O)CC1CC=CCC1 | 92 | -188 |
| vinyl alcohol | CSC(=O)CCCCC=O | 122 | -139 |